Computed reactions and barriers (gas phase, electronic energies; reactants and products apart; closed-shell steps only; from a machine-learned potential)

CO[CH3:1].[CH2:2]=[PH:3] → CO[CH2:1][CH2:2][PH2:3] (addition): broken C1–H4; formed C1–C2, H4–P3; Ea = 2.34 ± 0.02 eV, energy change -1.15 ± 0.02 eV

C[O:1][CH3:2].[CH2:3]=[PH:4] → C[O:1][PH:4][CH2:3][CH3:2] (two become one): broken O1–C2; formed O1–P4, C2–C3; Ea = 2.39 ± 0.02 eV, energy change -1.92 ± 0.02 eV

C[O:1][CH3:2].[CH2:3]=[PH:4] → C[O:1][CH2:3][PH:4][CH3:2] (two become one): broken O1–C2; formed O1–C3, C2–P4; Ea = 2.65 ± 0.02 eV, energy change -1.24 ± 0.02 eV

C[O:1][CH3:2].P=[CH2:3] → C[OH:1].P=[CH:3][CH3:2] (exchange): broken O1–C2, C3–H4; formed O1–H4, C2–C3; Ea = 4.05 ± 0.02 eV, energy change -0.53 ± 0.02 eV

CCCO[CH3:1].[CH2:2]=[PH:3] → CCCO[CH2:1][PH:3][CH3:2] (addition): broken C1–H4; formed C1–P3, H4–C2; Ea = 1.83 ± 0.09 eV, energy change -1.21 ± 0.02 eV

CCC[O:2][CH3:1].[CH2:3]=[PH:4] → CCC[O:2][PH:4][CH2:3][CH3:1] (two become one): broken C1–O2; formed C1–C3, O2–P4; Ea = 2.40 ± 0.02 eV, energy change -1.93 ± 0.02 eV

CC[CH2:2][O:1]C.[CH2:3]=[PH:4] → CC[CH2:2][CH2:3][PH:4][O:1]C (two become one): broken O1–C2; formed O1–P4, C2–C3; Ea = 2.51 ± 0.02 eV, energy change -1.78 ± 0.02 eV

CC[CH2:2][O:1]C.[CH2:3]=[PH:4] → CC[CH2:2][PH:4][CH2:3][O:1]C (two become one): broken O1–C2; formed O1–C3, C2–P4; Ea = 2.66 ± 0.02 eV, energy change -1.06 ± 0.02 eV

COCB(O)[OH:1].[CH2:2]=[PH:3] → COCB(O)[O:1][PH:3][CH3:2] (addition): broken O1–H4; formed O1–P3, H4–C2; Ea = 1.54 ± 0.02 eV, energy change -1.28 ± 0.02 eV

COCB(O)[OH:1].[CH2:2]=[PH:3] → COCB(O)[O:1][CH2:2][PH2:3] (addition): broken O1–H4; formed O1–C2, H4–P3; Ea = 2.16 ± 0.02 eV, energy change -0.43 ± 0.02 eV

OB(O)CO[CH3:1].[CH2:2]=[PH:3] → OB(O)CO[CH2:1][CH2:2][PH2:3] (addition): broken C1–H4; formed C1–C2, H4–P3; Ea = 2.37 ± 0.02 eV, energy change -1.13 ± 0.02 eV

OB(O)C[O:2][CH3:1].[CH2:3]=[PH:4] → OB(O)C[O:2][PH:4][CH2:3][CH3:1] (two become one): broken C1–O2; formed C1–C3, O2–P4; Ea = 2.49 ± 0.02 eV, energy change -1.89 ± 0.02 eV

C[O:1][CH2:2]B(O)O.[CH2:3]=[PH:4] → C[O:1][PH:4][CH2:3][CH2:2]B(O)O (two become one): broken O1–C2; formed O1–P4, C2–C3; Ea = 2.51 ± 0.09 eV, energy change -1.92 ± 0.02 eV

COCC([CH3:1])=[CH2:2].[CH2:3]=[PH:4] → COCC(=[CH2:1])[CH2:2][CH2:3][PH2:4] (addition): broken C1–H5; formed C2–C3, H5–P4; Ea = 0.88 ± 0.02 eV, energy change -1.00 ± 0.02 eV

COC[C:1](C)=[CH2:2].[CH2:3]=[PH:4] → COC[C:1]1(C)[CH2:2][PH:4][CH2:3]1 ([2+2] cycloaddition): formed C1–C3, C2–P4; Ea = 1.41 ± 0.09 eV, energy change -1.36 ± 0.02 eV

C[O:2][CH2:1]CCO.[PH3:3] → C[OH:2].OCC[CH2:1][PH2:3] (exchange): broken C1–O2, P3–H4; formed C1–P3, O2–H4; Ea = 3.25 ± 0.09 eV, energy change -0.34 ± 0.02 eV

OCCC[O:1][CH3:2].[PH3:3] → OCCC[O:1][PH2:3].[CH4:2] (exchange): broken O1–C2, P3–H4; formed O1–P3, C2–H4; Ea = 3.86 ± 0.09 eV, energy change -0.92 ± 0.02 eV

C[O:2][CH2:1]CCO.[PH3:3] → C[O:2][PH2:3].OCC[CH3:1] (exchange): broken C1–O2, P3–H4; formed C1–H4, O2–P3; Ea = 4.00 ± 0.09 eV, energy change -0.63 ± 0.02 eV

CC[CH2:2][O:1]C.[PH3:3] → CC[CH2:2][PH2:3].C[OH:1] (exchange): broken O1–C2, P3–H4; formed O1–H4, C2–P3; Ea = 3.22 ± 0.09 eV, energy change -0.37 ± 0.02 eV

CCC[O:2][CH3:1].[PH3:3] → CCC[OH:2].[CH3:1][PH2:3] (exchange): broken C1–O2, P3–H4; formed C1–P3, O2–H4; Ea = 3.28 ± 0.09 eV, energy change -0.50 ± 0.02 eV

CCC[O:2][CH3:1].[PH3:3] → CCC[O:2][PH2:3].[CH4:1] (exchange): broken C1–O2, P3–H4; formed C1–H4, O2–P3; Ea = 3.88 ± 0.09 eV, energy change -0.90 ± 0.02 eV

CC[CH2:1][O:2]C.[PH3:3] → CC[CH3:1].C[O:2][PH2:3] (exchange): broken C1–O2, P3–H4; formed C1–H4, O2–P3; Ea = 3.92 ± 0.09 eV, energy change -0.66 ± 0.02 eV

CO[CH3:1].[PH3:2] → CO[CH2:1][PH2:2].[H:3][H:4] (exchange): broken C1–H3, P2–H4; formed C1–P2, H3–H4; Ea = 3.65 ± 0.09 eV, energy change 0.54 ± 0.01 eV

C[O:2][CH3:1].[PH3:3] → C[O:2][PH2:3].[CH4:1] (exchange): broken C1–O2, P3–H4; formed C1–H4, O2–P3; Ea = 3.83 ± 0.09 eV, energy change -0.88 ± 0.01 eV

CC(C)C[O:1][CH3:2].[PH3:3] → CC(C)C[OH:1].[CH3:2][PH2:3] (exchange): broken O1–C2, P3–H4; formed O1–H4, C2–P3; Ea = 3.25 ± 0.09 eV, energy change -0.50 ± 0.02 eV

CC(C)C[O:1][CH3:2].[PH3:3] → CC(C)C[O:1][PH2:3].[CH4:2] (exchange): broken O1–C2, P3–H4; formed O1–P3, C2–H4; Ea = 3.86 ± 0.09 eV, energy change -0.89 ± 0.02 eV

CC(C)[CH2:1][O:2]C.[PH3:3] → CC(C)[CH3:1].C[O:2][PH2:3] (exchange): broken C1–O2, P3–H4; formed C1–H4, O2–P3; Ea = 3.93 ± 0.09 eV, energy change -0.66 ± 0.02 eV